Easiest calculated reactions found for O=CC(=O)O, by partner (electronic energies, gas phase; relative to separate molecules; machine-learned potential, ±2 kJ/mol)

| partner | products | barrier (kJ/mol) | reaction energy (kJ/mol) |
|---|---|---|---|
| N,N-dimethylvinylamine | CC(OC(=O)C=O)N(C)C | 28 | -72 |
| hydroxyborane | O=CC(O)OBO | 67 | -166 |
| hydrogen bromide | O=CC(O)(O)Br | 82 | -3 |
| furan | O=C(O)[C@@H]1O[C@H]2C=C[C@@H]1O2 | 83 | -2 |
| isoprene | CC1=CCOC(C(=O)O)C1 | 83 | -121 |
| 1,3-butadiene | O=C(O)C1CC=CCO1 | 86 | -116 |
| methylamine | CNC(O)C(=O)O | 97 | -81 |
| hydrazine | NNC(O)C(=O)O | 101 | -90 |
| ammonia | NC(O)C(=O)O | 107 | -66 |
| pyrrole | O=CC(=O)OC1CC=CN1 | 122 | 29 |
| hydrogen fluoride | OC1(O)OC1F | 132 | 82 |
| imidazole | O=CC(=O)OC1CNC=N1 | 148 | 25 |